Loss of methane, calculated reaction energy and barrier (electronic energies, gas phase; products apart; closed-shell steps only; machine-learned potential)

(reaction energy, barrier; kcal/mol)
- CC[SiH2]C(C)(C)CC → C.C=[SiH]C(C)(C)CC: +37 ± 1, 95 ± 2
- C[C@@]1(N)CC=N[C@@]1(C)Br → C.CC1(N)C=CN=C1Br: +21 ± 1, 78 ± 1
- COC(C)(N)C(O)O → C.COC(=N)C(O)O: +11 ± 1, 94 ± 2
- C/C(N)=C(/C)C(C)N → C.CC(=C=N)C(C)N: +26 ± 1, 105 ± 2
- CC(O)CN(C)C(=N)CN → C.CN(CC=O)C(=N)CN: +12 ± 1, 91 ± 1
- CCC(C)/C(O)=C(/N)O → C.CC/C=C(\O)C(N)=O: -11 ± 1, 59 ± 1
- C[C@@H](N)[C@@]1(C)CO1 → C.CC1(C=N)CO1: +19 ± 1, 85 ± 2